Isomers by computed energy, kcal/mol (electronic energies, gas phase; best shapes found; from a machine-learned potential)

isomer,energy
O/C=C/C=C\CC(F)(F)F,0.0
OC/C=C/C=C/C(F)(F)F,6.2 ± 0.7
OC[C@H]1C=C[C@@H]1C(F)(F)F,14.6 ± 0.7

isomer,energy
C=C/C=C/C(=O)C#N,0.0
N#CC(=O)[C@@H]1[C@H]2C[C@H]21,30.6 ± 0.6
N#C/C(O)=C/C1=CC1,37.7 ± 0.6

isomer,energy
NC(=O)/C=C\C=C/Oc1ccccc1,0.0
NC1=CC=CC(Oc2ccccc2)O1,5.7 ± 1.0
N=C1CC=CC(Oc2ccccc2)O1,6.0 ± 1.0

isomer,energy
FC(F)(F)O[C@H]1C=C[C@@H]2C[C@@H]2C1,0.0
C/C=C/C=C\C=C\OC(F)(F)F,8.2 ± 0.8
C=CC/C=C\C=C\OC(F)(F)F,15.5 ± 0.8
FC(F)(F)O/C=C/C=C\C1CC1,21.2 ± 0.8
CC/C=C\C=C=COC(F)(F)F,29.2 ± 0.8
FC(F)(F)O[C@H]1C=C[C@H]1C1CC1,29.7 ± 0.8
FC(F)(F)OC/C=C\C=C1CC1,30.6 ± 0.8

isomer,energy
CC(O)N1CNNC1,0.0
CC1CNNCN1O,26.4 ± 0.6
C=CCNNCNO,49.7 ± 0.6
CC1C[NH2+]N[CH-]N1O,96.7 ± 0.6

isomer,energy
C/C=C/c1ccccc1,0.0
C=C/C=C1/C=CC=CC1,29.5 ± 0.4
C[C@H]1C=C2C=CC=C[C@@H]21,44.9 ± 0.4

isomer,energy
C/C=C/OC(C)=O,0.0
CC(=O)C(C)C=O,1.7 ± 0.3
C=C(O)O/C=C/C,26.0 ± 0.3

isomer,energy
C=CC(=O)C1CN1,0.0
NC/C=C1/C=CO1,20.6 ± 0.5
NC/C=C1\C=CO1,21.0 ± 0.5
CN/C=C1\C=CO1,26.3 ± 0.5
C1=C(C2CN2)OC1,28.4 ± 0.5

isomer,energy
CC(=O)N/C(C)=C\C(F)(F)F,0.0
CC1=N[C@H](C)[C@@H](C(F)(F)F)O1,1.4 ± 0.8
CC(=O)/N=C(\C)CC(F)(F)F,3.2 ± 0.8

isomer,energy
CC1C=[N+](C)C(C=O)=C1[O-],0.0
CC1CN(C)C(=C=O)C1=O,3.3 ± 0.7
CC1=C(O)C(=C=O)N(C)C1,20.0 ± 0.7
C=CCN(C)C(=C=O)C=O,28.0 ± 0.7
CC(=C=O)CN(C)C=C=O,32.9 ± 0.7
CC1CN(C)C2=C1OC2=O,36.7 ± 0.7